[R]CC=N with vinyl alcohol (addition): calculated barriers for 10 substituents R (electronic energies, gas phase; relative to separate molecules; lowest routes found; from a machine-learned potential)

R = chloro: C=CO.N=CCCl → NC(CCl)CC=O

| R | barrier (kcal/mol) | reaction energy (kcal/mol) |
|---|---|---|
| H | 14.5 ± 0.4 | -26.9 ± 0.4 |
| chloro | 14.6 ± 0.5 | -30.5 ± 0.5 |
| oxiranyl | 14.7 ± 0.6 | -27.7 ± 0.6 |
| propargyl | 14.7 ± 0.6 | -27.5 ± 0.6 |
| benzyl | 14.9 ± 0.9 | -27.3 ± 0.9 |
| ethynyl | 15.0 ± 0.6 | -27.9 ± 0.6 |
| hydroxymethyl | 16.9 ± 0.6 | -25.6 ± 0.6 |
| fluoromethyl | 17.9 ± 0.6 | -27.2 ± 0.6 |
| carbamoyl | 18.4 ± 0.6 | -27.1 ± 0.6 |
| aminomethyl | 19.3 ± 0.6 | -25.8 ± 0.6 |